Reactions found by calculation (electronic energies, gas phase; reactants and products apart; from a machine-learned potential, ±2 kJ/mol)

NC1=[N:2]OS1.OC[C:1](=S)C1=NOO1>>[NH2+]=C1SO[N:2]1[C:1]([S-])(CO)C1=NOO1
formed C1–N2
ΔE = 23 kJ/mol   barrier 30 kJ/mol

O1SC([NH2:3])=[N:4]1.OC[C:1](C1=NOO1)=[S:2]>>OC[CH:1](C1=NOO1)[S:2][N:4]1OSC1=[NH:3]
broken N3–H5; formed C1–H5, S2–N4
ΔE = -23 kJ/mol   barrier 140 kJ/mol


NC/C=C(\F)[NH:1][CH2:2][Br:3]>>NC/C=C(\F)[N:1]=[CH2:2].[BrH:3]
broken N1–H4, C2–Br3; formed Br3–H4
ΔE = 79 kJ/mol   barrier 132 kJ/mol

NC/C=[C:1](\[F:2])[NH:3]CBr>>NCC=[C:1]=[N:3]CBr.[FH:2]
broken C1–F2, N3–H4; formed F2–H4
ΔE = 87 kJ/mol   barrier 231 kJ/mol

NC/[CH:1]=C(\F)[NH:2]CBr>>NC[CH2:1]/C(F)=[N:2]/CBr
broken N2–H3; formed C1–H3
ΔE = -27 kJ/mol   barrier 274 kJ/mol

F/C(NCBr)=[CH:2]\C[NH2:1]>>F/C(NCBr)=[C-:2]\C[NH3+:1]
broken C2–H3; formed N1–H3
ΔE = 249 kJ/mol   barrier 294 kJ/mol